Easiest calculated reactions found for O=C/C=C\OC(F)(F)F, by partner (gas phase, electronic energies; relative to separate molecules; ±0.8 kcal/mol)

| partner | products | barrier (kcal/mol) | reaction energy (kcal/mol) |
|---|---|---|---|
| formic acid | O=CCC(OC=O)OC(F)(F)F | 32.4 | -14.8 |
| hydrogen fluoride | O/C=C\C(F)OC(F)(F)F | 24.6 | -9.5 |
| pyridine | O=C[C@H]1[C@H]2C=C[C@H](N=C2)[C@H]1OC(F)(F)F | 30.3 | -3.1 |
| phenol | O=C[C@H](COC(F)(F)F)[C@@H]1C=CC=CC1=O | 42.9 | -2.6 |
| hydrogen cyanide | FC(F)(F)OC1C=COC=N1 | 30.8 | -19.9 |
| ozone | O=C[C@H]1OOO[C@H]1OC(F)(F)F | 12.3 | -51.1 |